[2+2] cycloaddition, calculated (gas phase, electronic energies; relative to separate molecules; closed-shell steps only; machine-learned potential)

reaction energy, barrier in kcal/mol
C=C(C)C=N.C=P(C)(C)C>>C=C(C)C1CP(C)(C)(C)N1  -16.5 ± 0.7  15.8 ± 0.7
C#N.N=CO>>OC1N=CN1  +10.3 ± 0.4  56.0 ± 0.3
C=N.C=P>>C1CPN1  -29.8 ± 0.3  31.6 ± 0.3
C=P(C)(C)C.N=CC1CC1>>CP1(C)(C)CNC1C1CC1  +3.5 ± 0.7  48.9 ± 0.7
C=P.CCC=N>>CCC1NCP1  -15.9 ± 0.4  45.7 ± 2.0
C=P.N=CN>>NC1CPN1  -18.9 ± 0.4  28.2 ± 0.3
C=CC(=C)C.CC#CC=N>>C=CC1(C)CC(C)=C1C=N  -30.5 ± 0.7  30.6 ± 2.1
C#N.CP(C)C=N>>CP(C)C1N=CN1  +1.2 ± 0.5  66.9 ± 0.5
C=P(C)(C)C.CC(C)C=N>>CC(C)C1CP(C)(C)(C)N1  -22.8 ± 0.7  12.9 ± 0.7
C=COC.N=CO>>CO[C@H]1C[C@@H](O)N1  -7.1 ± 0.5  58.2 ± 0.5
C=N.O=COO>>OOC1NCO1  +6.0 ± 0.4  41.1 ± 0.4
C#N.N=CCF>>FCC1N=CN1  +1.3 ± 0.4  50.8 ± 2.0